Easiest reactions found, calculated (gas phase, no zero-point energy; products apart; machine-learned potential, ±3 kJ/mol)

Reactions of CC(C)(C)C1CSC1=O
* C=CC(C)(C)C.O=C=S, ΔE +16 kJ/mol; Ea = 224 kJ/mol
* C=S.CC(C)(C)C=C=O, ΔE +196 kJ/mol; Ea = 257 kJ/mol
* CC(C)(C)C(=C=O)CS, ΔE +90 kJ/mol; Ea = 272 kJ/mol
* CC(C)(C)/C=C/S.[C-]#[O+], ΔE +84 kJ/mol; Ea = 290 kJ/mol
* C=C(C)C.OC1=CCS1, ΔE +210 kJ/mol; Ea = 293 kJ/mol
* CC(C)(C)C1=C(O)SC1, ΔE +101 kJ/mol; Ea = 366 kJ/mol